Calculated relative energies of isomers, kcal/mol (gas phase, electronic energies; best shapes found)

| isomer | energy |
|---|---|
| C[C@@H]1SS[C@H](S)[C@H]1O | 0.0 |
| CC(C=O)SSCS | 7.2 ± 0.6 |
| CC(CO)SSC=S | 11.6 ± 0.6 |
| CC1S[SH+]C([S-])C1O | 29.1 ± 0.6 |

| isomer | energy |
|---|---|
| C=CCC(=C=O)N=C | 0.0 |
| C=N[C@@H]1[C]O[C@H]2C[C@H]21 | 46.0 ± 0.6 |
| C=NC#COC1CC1 | 46.6 ± 0.6 |
| [C]1N2CC12OC1CC1 | 74.0 ± 0.6 |

| isomer | energy |
|---|---|
| C=C(C)[C@@]1(C)NN[C@@H](N)ON1 | 0.0 |
| C=C(C)C(C)(NO)NNC=N | 3.0 ± 0.8 |
| C=C(C)C(C)(N/N=C\N)[NH2+][O-] | 11.3 ± 0.8 |

| isomer | energy |
|---|---|
| CC(C)C1C=N[SiH2]CC1 | 0.0 |
| CC(C)C12CC[SiH2]N1C2 | 13.9 ± 0.6 |
| [C-]#[N+]C(CC[SiH3])C(C)C | 34.1 ± 0.6 |
| CC(C)C1(CC[SiH3])C=N1 | 56.2 ± 0.6 |
| [CH]/N=C(\CC[SiH3])C(C)C | 66.2 ± 0.6 |

| isomer | energy |
|---|---|
| O=C1C=C(P)CC1 | 0.0 |
| O=C1C=CC(P)C1 | 2.3 ± 0.5 |
| O=C1CCC(=P)C1 | 5.3 ± 0.5 |
| OC1=CC(P)=CC1 | 13.0 ± 0.5 |
| OC1=CCC(P)=C1 | 13.1 ± 0.5 |
| OC1=C=C(P)CC1 | 59.5 ± 0.5 |

| isomer | energy |
|---|---|
| C=CN(C)C(C)=O | 0.0 |
| C/N=C(\C)CC=O | 14.5 ± 0.5 |
| C/N=C(\C)C1CO1 | 35.9 ± 0.5 |
| C=N[C@@H]1CO[C@@H]1C | 37.3 ± 0.5 |
| COCC1N=C1C | 49.2 ± 0.5 |
| CN1[C@@H]2CO[C@@]21C | 51.3 ± 0.5 |

| isomer | energy |
|---|---|
| C#C/C(=C\N)C(C)=O | 0.0 |
| C=C=C(C=N)C(C)=O | 6.4 ± 0.6 |
| C#CC1(CN)CC1=O | 41.7 ± 0.6 |
| C=C=C(C=[NH2+])C(=C)[O-] | 53.9 ± 2.1 |

| isomer | energy |
|---|---|
| COPCN=C=O | 0.0 |
| C=NC(=O)POC | 16.0 ± 0.5 |
| C=N/C(O)=P\OC | 27.6 ± 0.5 |
| C=[NH+]/C([O-])=P/OC | 31.3 ± 0.5 |

| isomer | energy |
|---|---|
| CB1SN(N)CNC(C)=C1F | 0.0 |
| CB1SN(N)CN/C1=C(\C)F | 1.9 ± 0.8 |
| CB1S[C@@]1(NCN=N)[C@H](C)F | 14.7 ± 0.8 |

| isomer | energy |
|---|---|
| F[C@@]1(Br)C[C@@H]2N[C@H]1CS2 | 0.0 |
| F[C@@]1(Br)CC=N[C@H]1CS | 7.3 ± 0.6 |
| F[C@@]1(Br)C[C-]2[NH2+][C@H]1CS2 | 52.8 ± 0.6 |
| F[C@@]1(Br)C[C@@H]2[NH2+][C@H]1[CH-]S2 | 68.0 ± 0.7 |